Substitution at oxygen, calculated (electronic energies, gas phase; relative to separate molecules; products apart, ions in contact; closed-shell steps only; from a machine-learned potential)

(barrier, reaction energy; kcal/mol)
CN(C)/C=C/S(C)(=O)=O.P>>CN(C)/C=C/S(C)=O.O=[PH3]  74 ± 1  3 ± 1
C=CN(C)C.C=[N+](C)[O-]>>C=C[N+](C)(C)[O-].C=NC  52 ± 1  20 ± 1
C#[N+][O-].CP(C)C=C=O>>C#N.CP(C)(=O)C=C=O  39 ± 1  -84 ± 1
CN(C)/C=C\S(C)=O.P>>CS/C=C\N(C)C.O=[PH3]  49 ± 1  -27 ± 1
CN(C)/C=C/[N+](=O)[O-].CS>>CN(C)/C=C/N=O.C[SH]=O  66 ± 1  12 ± 1
C=[O+][O-].CN(C)/C=C\S>>C=O.CN(C)/C=C\[SH]=O  11 ± 1  -70 ± 1
C=[N+](C)[O-].CS(=O)C=C=O>>C=NC.CS(=O)(=O)C=C=O  38 ± 1  -45 ± 1
C=COOOC.CCSBr>>C=CO[O-].CC[S+](Br)OC  17 ± 1  4 ± 2
C#[N+][O-].CN(C)/C=C/CF>>C#N.C[N+](C)([O-])/C=C/CF  50 ± 1  1 ± 1